Computed activation energies (gas phase, no zero-point energy; closed-shell steps only)

From CCCN(C=O)CP(C)C

| product | barrier (kcal/mol) |
|---|---|
| C=O.CCC/N=C/P(C)C | 87.0 ± 0.7 |
| C=C.CN(C=O)CP(C)C | 88.5 ± 2.1 |
| CCCN=C=O.CP(C)C | 91.7 ± 0.7 |
| CCCN(C=O)P(C)CC | 93.3 ± 0.7 |